Calculated reaction energies (electronic energies, gas phase; products apart; ±3 kJ/mol)

reactant: C=C1O[C@H]2C[C@H]2N1N=C=O
product: N#COCC1=N[C@@H]2C[C@@H]2O1
reaction energy: -65 kJ/mol

reactant: C=C1O[C@H]2C[C@H]2N1N=C=O
product: C=C1OC(C)=CN1N=C=O
reaction energy: -67 kJ/mol

reactant: C=C1O[C@H]2C[C@H]2N1N=C=O
product: C=C1OC=C(C)N1N=C=O
reaction energy: -64 kJ/mol

reactant: C=C1O[C@H]2C[C@H]2N1N=C=O
product: C=C1COC(=C)N1N=C=O
reaction energy: -57 kJ/mol

reactant: C=C1O[C@H]2C[C@H]2N1N=C=O
product: C=C(O)N(N=C=O)C1C=C1
reaction energy: 120 kJ/mol

reactant: CC1COC(Cl)=N1
product: CC1CN1C(=O)Cl
reaction energy: 32 kJ/mol

reactant: CC1COC(Cl)=N1
product: CC(C)=NC(=O)Cl
reaction energy: -43 kJ/mol

reactant: CC1COC(Cl)=N1
product: CC/C=N\C(=O)Cl
reaction energy: -15 kJ/mol

reactant: O=C1CCO/C(=N/O)C1
product: O=N[C@]12C[C@@]1(O)CCO2
reaction energy: 170 kJ/mol

reactant: O=C1CCO/C(=N/O)C1
product: O=C1CCO/C(=[NH+]/[O-])C1
reaction energy: 51 kJ/mol

reactant: O=C1CCO/C(=N/O)C1
product: C=CC(=O)CC(=O)NO
reaction energy: -10 kJ/mol

reactant: O=C1CCO/C(=N/O)C1
product: O/N=C1\C=C(O)CCO1
reaction energy: 9 kJ/mol

reactant: O=C1CCO/C(=N/O)C1
product: O/N=C1\CC(O)=CCO1
reaction energy: 36 kJ/mol

reactant: O=C1CCO/C(=N/O)C1
product: C=CC(=O)C/C(O)=N\O
reaction energy: 23 kJ/mol

reactant: C[C@H]1CN[C@H](P)O1
product: CC(O)CNC=P
reaction energy: 0 kJ/mol

reactant: C[C@H]1CN[C@H](P)O1
product: CC(CN)OC=P
reaction energy: 43 kJ/mol

reactant: C[C@H]1CN[C@H](P)O1
product: CC1CN=CO1.P
reaction energy: 27 kJ/mol

reactant: C[C@H]1CN[C@H](P)O1
product: CC(O)C/N=C/P
reaction energy: 19 kJ/mol

reactant: C[C@H]1CN[C@H](P)O1
product: CC(O)C/N=C\P
reaction energy: 17 kJ/mol